Computed reactant, transition state and product (gas phase, electronic energies; ±0.7 kcal/mol)

CCCCC(=O)NC=N → C#N.CCCCC(=N)O (loss of hydrogen cyanide)

Reactant (Å):
C -0.136 0.850 3.478
C 0.659 0.433 2.250
C -0.223 0.302 1.016
C 0.570 -0.119 -0.209
C -0.292 -0.259 -1.446
O -1.494 -0.090 -1.445
N 0.408 -0.602 -2.582
C -0.129 -0.803 -3.863
N -1.335 -0.715 -4.233
H -0.625 1.810 3.314
H 0.503 0.944 4.355
H -0.911 0.118 3.704
H 1.448 1.163 2.055
H 1.160 -0.520 2.440
H -1.015 -0.425 1.199
H -0.724 1.249 0.813
H 1.069 -1.076 -0.031
H 1.361 0.606 -0.420
H 1.402 -0.719 -2.488
H 0.642 -1.067 -4.583
H -1.928 -0.462 -3.445

Transition state (Å), 37.7 kcal/mol above it:
C -0.356 0.862 3.395
C 0.553 0.449 2.247
C -0.213 0.283 0.941
C 0.705 -0.141 -0.196
C 0.012 -0.317 -1.521
O -1.269 -0.143 -1.548
N 0.654 -0.634 -2.605
C -0.311 -0.821 -4.092
N -1.490 -0.636 -3.994
H -0.851 1.809 3.178
H 0.203 0.981 4.323
H -1.132 0.115 3.563
H 1.340 1.195 2.113
H 1.056 -0.490 2.494
H -1.004 -0.457 1.067
H -0.709 1.218 0.681
H 1.194 -1.087 0.047
H 1.503 0.592 -0.334
H 1.653 -0.756 -2.508
H 0.451 -1.083 -4.810
H -1.579 -0.316 -2.561

Product (Å), at +17.0 kcal/mol:
C -0.355 0.880 3.431
C 0.606 0.461 2.328
C -0.100 0.279 0.992
C 0.865 -0.159 -0.101
C 0.261 -0.349 -1.472
O -1.071 -0.195 -1.489
N 0.894 -0.634 -2.540
C -1.110 -0.854 -4.783
N -2.195 -0.639 -4.454
H -0.844 1.822 3.181
H 0.159 1.012 4.382
H -1.134 0.131 3.570
H 1.395 1.209 2.222
H 1.102 -0.472 2.606
H -0.896 -0.459 1.094
H -0.585 1.212 0.702
H 1.336 -1.104 0.180
H 1.673 0.568 -0.199
H 1.885 -0.711 -2.338
H -0.094 -1.045 -5.039
H -1.383 -0.336 -2.394

Bond lengths, start to saddle to product (Å; atoms in order): N7–C8 1.40, 1.78, 3.02; N9–H21 1.02, 1.47, 2.23; O6–H21 2.08, 1.07, 0.97


N=C(CS)C1CCCC=N1 → N=C1CS[C@@H]2CCC[C@H]1N2

Reactant (Å):
N 1.369 -1.847 -0.169
C 0.252 -1.528 0.348
C -0.951 -2.439 0.415
S -1.887 -2.498 -1.142
C 0.079 -0.157 0.978
C 1.289 0.753 0.830
C 1.292 1.414 -0.539
C 0.013 2.222 -0.692
C -1.184 1.442 -0.225
N -1.196 0.388 0.489
H 1.329 -2.797 -0.539
H -1.623 -2.142 1.217
H -0.622 -3.462 0.587
H -2.317 -1.234 -1.068
H -0.096 -0.351 2.043
H 1.239 1.525 1.603
H 2.194 0.171 0.988
H 2.165 2.053 -0.662
H 1.338 0.642 -1.308
H -0.158 2.525 -1.725
H 0.063 3.145 -0.107
H -2.160 1.809 -0.542

Transition state (Å), 28.4 kcal/mol above it:
N 1.553 -1.766 0.022
C 0.330 -1.526 0.281
C -0.845 -2.374 -0.099
S -1.854 -1.630 -1.453
C 0.053 -0.249 1.085
C 1.151 0.796 1.003
C 1.231 1.371 -0.406
C -0.109 1.967 -0.825
C -1.266 1.167 -0.370
N -1.209 0.322 0.595
H 1.626 -2.656 -0.471
H -1.467 -2.550 0.785
H -0.468 -3.346 -0.421
H -2.024 -0.299 0.619
H -0.125 -0.540 2.122
H 0.945 1.584 1.730
H 2.088 0.316 1.267
H 2.005 2.135 -0.463
H 1.500 0.571 -1.093
H -0.193 2.072 -1.905
H -0.252 2.971 -0.408
H -2.241 1.303 -0.818

Product (Å), at -12.9 kcal/mol:
N 1.588 -2.044 0.617
C 0.442 -1.510 0.476
C -0.686 -2.058 -0.351
S -1.202 -0.851 -1.604
C 0.147 -0.202 1.204
C 1.187 0.868 0.875
C 1.064 1.301 -0.581
C -0.367 1.713 -0.909
C -1.366 0.646 -0.484
N -1.182 0.331 0.906
H 1.648 -2.916 0.093
H -1.536 -2.319 0.283
H -0.375 -2.951 -0.889
H -1.913 -0.278 1.245
H 0.181 -0.415 2.273
H 1.009 1.719 1.536
H 2.177 0.469 1.079
H 1.745 2.126 -0.789
H 1.357 0.474 -1.230
H -0.477 1.908 -1.976
H -0.624 2.628 -0.369
H -2.385 1.000 -0.627

Bond lengths, start to saddle to product (Å; atoms in order): S4–H14 1.34, 2.47, 2.99; S4–C9 4.11, 3.06, 1.88; N10–H14 2.51, 1.02, 1.01